Calculated reactions, lowest barriers found (gas phase, electronic energies; products apart; closed-shell steps only)

C/C(=C\NO)CNN
- C=C(C=N)CNN.O: Ea = 44 ± 2 kcal/mol; reaction energy -28 ± 1 kcal/mol  (loss of water)
- C/C(C=N)=C\NO.N: Ea = 65 ± 1 kcal/mol; reaction energy -18 ± 1 kcal/mol  (loss of ammonia)

CON/C=C/C(=O)F
- C=O.N=CCC(=O)F: Ea = 38 ± 1 kcal/mol; reaction energy -19 ± 1 kcal/mol  (loss of formaldehyde)
- CONC1C=C(F)O1: Ea = 47 ± 1 kcal/mol; reaction energy 42 ± 1 kcal/mol  (ring closure (ring of 4))
- CO/N=C/CC(=O)F: Ea = 53 ± 1 kcal/mol; reaction energy -6 ± 1 kcal/mol  ([1,3] hydrogen shift)
- CONC=C=C=O.F: Ea = 61 ± 1 kcal/mol; reaction energy 42 ± 1 kcal/mol  (loss of hydrogen fluoride)
- CO.N=C=CC(=O)F: Ea = 72 ± 1 kcal/mol; reaction energy -11 ± 1 kcal/mol  (loss of methanol)

CCCCC1COC1=O
- C=CCCCC.O=C=O: Ea = 44 ± 1 kcal/mol; reaction energy -12 ± 1 kcal/mol  (retro-[2+2] cycloaddition)
- C=O.CCCCC=C=O: Ea = 59 ± 1 kcal/mol; reaction energy 37 ± 1 kcal/mol  (retro-[2+2] cycloaddition)
- C=CCC.OC1=CCO1: Ea = 81 ± 1 kcal/mol; reaction energy 58 ± 1 kcal/mol
- CCCCCC=O.[C-]#[O+]: Ea = 81 ± 1 kcal/mol; reaction energy 7 ± 1 kcal/mol  (loss of carbon monoxide)
- CCCCC(=C=O)CO: Ea = 82 ± 1 kcal/mol; reaction energy 17 ± 1 kcal/mol
- CCCCC1=C(O)OC1: Ea = 94 ± 1 kcal/mol; reaction energy 33 ± 1 kcal/mol  ([1,3] hydrogen shift)